Calculated reaction energies (electronic energies, gas phase; products apart; closed-shell steps only)

reaction, reaction energy (kcal/mol)
C=C[C@](C)(Cl)O[C@@H](N)Cl>>C=CC(C)(Cl)OC=N.Cl,+12.9 ± 0.6
C=C[C@](C)(Cl)O[C@@H](N)Cl>>C/C=C(\C)Cl.NC(=O)Cl,-13.3 ± 0.6
C=C[C@](C)(Cl)O[C@@H](N)Cl>>C[C@@H]1N[C@@H](Cl)O[C@@]1(C)Cl,-16.4 ± 0.6
C=COC(C)/C(C)=C/C>>C/C=C(\C)C(C)CC=O,-13.4 ± 0.4
C=COC(C)/C(C)=C/C>>CC1=C(C)C(C)CCO1,-21.6 ± 0.4
C=C(/C=C/O)C(=C)[SiH2]F>>O/C=C/C1=C([SiH2]F)CC1,+3.7 ± 0.6
C=C(/C=C/O)C(=C)[SiH2]F>>C=C([SiH-]F)/C(C)=C\C=[OH+],+37.4 ± 0.6
C=C(/C=C/O)C(=C)[SiH2]F>>C=C1[C@H](C=O)[C@]1(C)[SiH2]F,+6.7 ± 0.6
C=C(/C=C/O)C(=C)[SiH2]F>>C=C([SiH2]F)/C(C)=C\C=O,-11.0 ± 0.6
CO[C@](C)(Cl)[C@@H]1C=N1>>CO/C(C)=C1C=N\1.Cl,+31.2 ± 0.6
CO[C@](C)(Cl)[C@@H]1C=N1>>CC(=O)C1C=N1.CCl,+2.6 ± 0.6
CO[C@](C)(Cl)[C@@H]1C=N1>>C=C(Cl)C1C=N1.CO,+22.5 ± 0.6
C[C@]12C[C@H]1[C@@]2(Cl)C(=O)C(=S)Cl>>C=C/C(C)=C(/Cl)C(=O)C(=S)Cl,-26.2 ± 0.8
C[C@]12C[C@H]1[C@@]2(Cl)C(=O)C(=S)Cl>>CC1=CC1/C(Cl)=C(\O)C(=S)Cl,+7.9 ± 0.8
C[C@]12C[C@H]1[C@@]2(Cl)C(=O)C(=S)Cl>>CC1(/C(Cl)=C(\O)C(=S)Cl)C=C1,+13.9 ± 0.8
CCOSC(C)OCC>>C=COCC.CCOS,+23.7 ± 0.6
CCOSC(C)OCC>>C[CH-][S+](OCC)OCC,+30.9 ± 0.6
CCOSC(C)OCC>>C=CSOCC.CCO,+16.6 ± 0.6
CCOSC(C)OCC>>CCOCCSOCC,+2.4 ± 0.6
CN(N)C1(C(=O)NO)CC1>>C=NC1(C(=O)NO)CC1.N,-9.6 ± 0.7
CN(N)C1(C(=O)NO)CC1>>CN(N)C1(C(=O)ON)CC1,+0.1 ± 0.7
C[C@H]1[C@H](O)[C@@H]1[C@H](C)C=S>>C[C@H]1[C@@H]2O[C@H](S)[C@@H](C)[C@H]12,-7.5 ± 0.6
C[C@H]1[C@H](O)[C@@H]1[C@H](C)C=S>>C/C(=C/S)[C@@H]1[C@@H](C)[C@@H]1O,-1.7 ± 0.6
C[C@H]1[C@H](O)[C@@H]1[C@H](C)C=S>>CC1=C[C@@H]1[C@H](C)C=S.O,+34.6 ± 0.6